Calculated reactions and barriers (gas phase, no zero-point energy; relative to separate molecules; ±3 kJ/mol)

CNC([SiH3])C(=C=[N+]=[S:1])[O-:2]>>CNC([SiH3])C1=C=N[S:1][O:2]1
formed S1–O2
Ea = 180 kJ/mol, energy change 163 kJ/mol

CN[CH:1]([SiH3])C([O-])=C=[N+]=[S:2]>>CN/[C:1]([SiH3])=C(\[O-])C#[N+][SH:2]
broken C1–H3; formed S2–H3
Ea = 196 kJ/mol, energy change 82 kJ/mol

---

C(C1[PH:8][S:9]1)(=[CH2:6])[OH:7].N1[C:4]2=[C:5]1[CH:3]2[O:2][F:1]>>N1[C@@:4]([CH:3]=[O:2])([CH2:6]C([C@@H]([PH:8][F:1])[SH:9])=[O:7])[C:5]1
broken F1–O2, C3–C5, O7–H10, P8–S9; formed F1–P8, C4–C6, S9–H10
Ea = 0 kJ/mol, energy change -735 kJ/mol